Ring opening, calculated (gas phase, no zero-point energy)

(reaction energy, barrier; kcal/mol)
C1CC2=NCC2C1>>C=NC1=CCCC1  -15.2 ± 0.5  27.3 ± 0.5
CNC1=C(F)COC1=S>>C=C(F)/C(=[NH+]/C)C(=O)[S-]  11.4 ± 0.6  43.5 ± 0.7
OC1=C(F)OO1>>O=C(O)C(=O)F  -123.8 ± 0.4  9.6 ± 2.0
C#CC1=C(O)OC=C=C1>>C#C/C=C(/C#C)C(=O)O  -32.8 ± 0.4  1.7 ± 0.4
C/C=C\[C@@]12C=N[C@@H]1CN2>>C/C=C\C1=CN=CCN1  -38.5 ± 0.6  26.1 ± 2.1
PCCOC1C=CC1>>C=C/C=C/OCCP  -13.7 ± 0.6  27.3 ± 0.6
O=C1OC1=C=NCCl>>O=C=C([O-])C#[N+]CCl  3.5 ± 0.6  9.7 ± 0.6
CSC1(C)OC=C1C>>CS/C(C)=C(\C)C=O  -24.3 ± 0.6  19.9 ± 0.6
S=C1NCC1Cl>>C=[NH+]/C([S-])=C/Cl  32.0 ± 0.4  44.8 ± 0.4
NCC1=COC1O>>NC/C(C=O)=C\O  -33.7 ± 0.5  17.8 ± 0.5